Isomers by computed energy, kcal/mol (electronic energies, gas phase; best shapes found; from a machine-learned potential)

O=C(F)S < OC(F)=S < O=CSF
0.0, 8.4 ± 0.3, 28.8 ± 0.3

OC1=C=CCC(=S)CCOC1 < C#CC1(O)COCCC(=C)S1 ≈ C#CC(=O)COCCC(C)=S < C#CC(=O)COCCC(=C)S < C#C/C(O)=C/OCCC(=C)S < C#CC(O)(S)COCC=C=C
0.0, 8.4 ± 0.8, 8.4 ± 0.8, 13.3 ± 0.8, 17.1 ± 0.8, 37.2 ± 0.8

CC(=O)[C@@H]1C[C@@H]1C=O < O=CC[C@@H]1C[C@@H]1C=O < O=CC1C/C1=C\CO < O=C[C@H]1C[C@H]1[C@@H]1CO1
0.0, 6.6 ± 0.3, 29.6 ± 0.3, 29.8 ± 0.3

NCCC(N)=O < N=C(O)CCN < NC/C=C(/N)O < NC/C=C(\N)O < NC1(O)CCN1
0.0, 13.1 ± 0.4, 20.1 ± 0.4, 23.4 ± 0.4, 28.8 ± 0.4

NC(CS)C(=O)O < NC1CSC1(O)O < NC(CS)=C(O)O < OC1(O)NC1CS
0.0, 19.0 ± 0.5, 20.7 ± 0.5, 36.1 ± 0.5

CC#CC(C)N < C/C=C1/NC1C < CC1=[C-]C(C)[NH2+]1 < [CH2-]C#CC(C)[NH3+]
0.0, 8.2 ± 0.4, 56.6 ± 0.4, 58.2 ± 0.4

CCN1CSC(C)C1 < C/C=C/N(CC)CS < CC/C=[N+](/CC)C[S-] < C/C=C/[NH+](CC)C[S-]
0.0, 14.2 ± 0.6, 31.7 ± 0.6, 37.1 ± 0.6

N#CCCN < N=C1CCN1 < N=C=CCN < C=C=NCN < NCC1C=N1 < [C]1CCNN1
0.0, 15.7 ± 0.3, 27.7 ± 0.4, 28.9 ± 0.3, 44.4 ± 0.3, 58.5 ± 0.3

C=C(CC1CCC1)c1ccncc1 < C=C(Cc1ccncc1)C1CCC1 < c1cc([C@H]2C[C@@H]2C2CCC2)ccn1
0.0, 0.3 ± 0.9, 6.3 ± 0.9

C#C/C(C)=C(\[SiH3])CO < CC1=C=C[SiH2]C1CO < C#C[C@]1(C)[SiH2][C@H]1CO
0.0, 9.9 ± 0.6, 10.9 ± 0.6